Computed reactions, easiest found (electronic energies, gas phase; relative to separate molecules; products apart, ions in contact; closed-shell steps only; from a machine-learned potential)

reaction, barrier, reaction energy (kJ/mol)
C[Si](C)(C)c1cc(CC(=O)O)[nH]n1>>C=C1CC([Si](C)(C)C)=NN1.O=C=O  178 ± 4  +87 ± 4
C[Si](C)(C)c1cc(CC(=O)O)[nH]n1>>C[Si](C)(C)c1cc(CC(=O)O)n[nH]1  214 ± 4  -4 ± 4
C[Si](C)(C)c1cc(CC(=O)O)[nH]n1>>C[Si](C)(C)C1=CC(CC(=O)O)N=N1  239 ± 4  +114 ± 4
C[Si](C)(C)c1cc(CC(=O)O)[nH]n1>>Cc1cc([Si](C)(C)C)n[nH]1.O=C=O  324 ± 4  -22 ± 4
C[Si](C)(C)c1cc(CC(=O)O)[nH]n1>>C[Si](C)(C)C1=NN[C@H]2CC(=O)O[C@H]12  352 ± 4  +169 ± 4
C[Si](C)(C)c1cc(CC(=O)O)[nH]n1>>C[Si](C)(C)c1cc(CO)[nH]n1.[C-]#[O+]  437 ± 9  +118 ± 4
C=C(C)OC1=CC(=N)C1>>C=C(C)OC(=C)C=C=N  155 ± 3  +17 ± 3
C=C(C)OC1=CC(=N)C1>>C#CC.N=C1CC(=O)C1  240 ± 3  +89 ± 3
C=C(C)OC1=CC(=N)C1>>C=C=C.N=C1CC(=O)C1  255 ± 3  +95 ± 3
C=C(C)OC1=CC(=N)C1>>C=C(C)OC1=CC(N)=C1  342 ± 3  +155 ± 3
C=C(C)OC1=CC(=N)C1>>C=C(C)OC(=C)CC#N  360 ± 3  -85 ± 3
C=C(C)[C@H](C)[C@H](C)CCC>>C.C=C(C)/C(C)=C/CCC  388 ± 9  +57 ± 2
C=C(C)[C@H](C)[C@H](C)CCC>>CC[C@@H]1C[C@H](C)[C@H](C)[C@@H]1C  459 ± 2  -64 ± 2
CC(=O)Nc1cc(C=O)[nH]n1>>C/C(O)=N\c1cc(C=O)[nH]n1  185 ± 3  +34 ± 3
CC(=O)Nc1cc(C=O)[nH]n1>>CC(=O)NC1=CC(C=O)N=N1  234 ± 3  +118 ± 3
CC(=O)Nc1cc(C=O)[nH]n1>>C=C(O)Nc1cc(C=O)[nH]n1  299 ± 3  +99 ± 3
NCC#CCS.Nc1conn1>>NC1=N[N-]OC1.NCC#CC=[SH+]  187 ± 9  +173 ± 9
NCC#CCS.Nc1conn1>>NC1=NNOC1NCC#CCS  193 ± 4  0 ± 4
NCC#CCS.Nc1conn1>>NCC#CCSN1NC(N)=CO1  224 ± 4  +126 ± 4
CC1=CC=NCN1>>C=N/C=C\C(C)=N  118 ± 2  +75 ± 2
CC1=CC=NCN1>>CC1=NCNC=C1  214 ± 2  0 ± 2
CC1=CC=NCN1>>CC1C=CN=CN1  225 ± 2  -6 ± 2
CC1=CC=NCN1>>C=C1C=CNCN1  323 ± 2  +30 ± 2
CC(C)(C)C1=C(C(O)(F)F)C1>>CC(C)(C)C1=C(C(=O)F)C1.F  172 ± 3  +8 ± 3
CC(C)(C)C1=C(C(O)(F)F)C1>>CC(C)(C)C(=C=C(O)F)CF  293 ± 3  +18 ± 3
CC(C)(C)C1=C(C(O)(F)F)C1>>CC(C)(C)C1=CC/1=C(/O)F.F  301 ± 3  +151 ± 3
CC(C)(C)C1=C(C(O)(F)F)C1>>CC(C)(C)C1=CC1=C(F)F.O  377 ± 3  +158 ± 3
[SiH3]c1cc(-c2ccncc2)[nH]n1>>[SiH3]c1cc(-c2ccncc2)n[nH]1  206 ± 4  -11 ± 4
[SiH3]c1cc(-c2ccncc2)[nH]n1>>[SiH3]C1=CC(c2ccncc2)N=N1  236 ± 4  +131 ± 4
[SiH3]c1cc(-c2ccncc2)[nH]n1>>[SiH3]C1=C/C(=C2\C=CN=CC2)N=N1  286 ± 4  +197 ± 4
CCSN[SiH](C)C>>C=C.C[SiH](C)NS  253 ± 3  +119 ± 2
CCSN[SiH](C)C>>CC=S.C[SiH](C)N  260 ± 2  +53 ± 2
CCSN[SiH](C)C>>CCS[Si](C)(C)N  304 ± 2  -148 ± 2
CCSN[SiH](C)C>>C[Si]1(C)CCSN1.[H][H]  325 ± 2  +55 ± 2
CCSN[SiH](C)C>>C.C[SiH]1CCSN1  352 ± 2  +36 ± 2
CCSN[SiH](C)C>>CSCN[SiH](C)C  415 ± 2  -2 ± 2
C=CC(N)(S)COCC>>C=CC([NH3+])([S-])COCC  134 ± 3  +74 ± 3
C=CC(N)(S)COCC>>C=CC(=N)COCC.S  177 ± 3  +65 ± 3
C=CC(N)(S)COCC>>CCOC[C@]1(N)S[C@H]1C  231 ± 3  -27 ± 3
C=CC(N)(S)COCC>>C=[C-]C([NH3+])(S)COCC  311 ± 3  +305 ± 3
C=CC(N)(S)COCC>>C=CC(N)=S.CCOC  372 ± 3  +25 ± 3
C=C[C@H](C)[C@H](CO)OCC>>CCO[C@H]1CO[C@@H](C)[C@@H]1C  247 ± 2  -53 ± 2
C=C[C@H](C)[C@H](CO)OCC>>C=C.C=C[C@H](C)[C@@H](O)CO  306 ± 2  +68 ± 2
C=C[C@H](C)[C@H](CO)OCC>>C=CC(C)/C=C/O.CCO  313 ± 2  +59 ± 2
C=C[C@H](C)[C@H](CO)OCC>>CCO[C@@H]1[C@@H](C)CC[C@H]1O  438 ± 2  -78 ± 2
COCc1ccn[nH]1>>COCc1cc[nH]n1  212 ± 2  0 ± 2
COCc1ccn[nH]1>>C=C1CC=NN1.C=O  273 ± 2  +145 ± 2
COCc1ccn[nH]1>>COCC(=N)C=C=N  376 ± 2  +100 ± 2